Easiest reactions found, calculated (gas phase, electronic energies; products apart)

Reactant: C=C1SC1C(=O)Br
Product: O=C(Br)/C=C1\CS1
Barrier: 32.6 ± 2.2 kcal/mol
Reaction energy: -5.6 ± 0.5 kcal/mol

Reactant: C=C1SC1C(=O)Br
Product: O=C(Br)/C=C1/CS1
Barrier: 34.6 ± 2.1 kcal/mol
Reaction energy: -5.1 ± 0.5 kcal/mol

Reactant: C=C1SC1C(=O)Br
Product: Br.C=C1SC1=C=O
Barrier: 47.4 ± 0.5 kcal/mol
Reaction energy: 40.7 ± 0.5 kcal/mol

Reactant: C=C1SC1C(=O)Br
Product: C=C=C(S)C(=O)Br
Barrier: 64.9 ± 2.1 kcal/mol
Reaction energy: 5.0 ± 0.5 kcal/mol

Reactant: C=C1SC1C(=O)Br
Product: C=C(Br)C1SC1=O
Barrier: 65.2 ± 0.6 kcal/mol
Reaction energy: 1.8 ± 0.5 kcal/mol

Reactant: C=C1SC1C(=O)Br
Product: C=CC(=S)C(=O)Br
Barrier: 67.8 ± 0.5 kcal/mol
Reaction energy: -6.7 ± 0.5 kcal/mol

Reactant: C=C1SC1C(=O)Br
Product: C=C1S/C1=C(/O)Br
Barrier: 74.7 ± 0.5 kcal/mol
Reaction energy: 25.5 ± 0.5 kcal/mol